Easiest reactions found, calculated (gas phase, no zero-point energy; reactants and products apart)

Reactant: C=C(CCC)N(C)CN
Product: C=N.CCC/C(C)=N/C
Barrier: 52.7 ± 0.6 kcal/mol
Reaction energy: 15.7 ± 0.6 kcal/mol

Reactant: C=C(CCC)N(C)CN
Product: C=C.C=C(C)N(C)CN
Barrier: 61.4 ± 0.6 kcal/mol
Reaction energy: 24.4 ± 0.6 kcal/mol

Reactant: C=C(CCC)N(C)CN
Product: C=C(CCC)NC.C=N
Barrier: 64.0 ± 0.6 kcal/mol
Reaction energy: 18.4 ± 0.6 kcal/mol

Reactant: C=C(CCC)N(C)CN
Product: CCCC1(C)NCN1C
Barrier: 76.9 ± 0.6 kcal/mol
Reaction energy: 9.0 ± 0.6 kcal/mol


Reactant: C/N=C1\SN(O)P1C.[C]1C=NC=C=N1
Product: C#C/N=C\C#N.C/N=C1\SN(O)P1C
Barrier: 39.5 ± 2.2 kcal/mol
Reaction energy: -31.8 ± 2.2 kcal/mol

Reactant: C/N=C1\SN(O)P1C.[C]1C=NC=C=N1
Product: C/N=C1\SN(O)P1CC1=N[C]CN=C1
Barrier: 67.1 ± 2.2 kcal/mol
Reaction energy: -24.6 ± 2.2 kcal/mol